[1,5] hydrogen shift, calculated reaction energy and barrier (electronic energies, gas phase; closed-shell steps only; machine-learned potential)

(reaction energy, barrier; kcal/mol)
CC(N)=C=C=CBO>>C=C(N)C#CCBO  +0.9 ± 0.6  59.4 ± 0.6
C=C(C)C1=NCC(C)C=C1F>>C=C(C)C1=C(F)CC(C)C=N1  -0.5 ± 0.8  45.4 ± 0.8
C=C=C/N=C/C#CCN>>C#C/C=N\CC#CCN  +5.3 ± 0.6  45.8 ± 0.6
CCC#CN(N)C=O>>CC=C=[C-]N([NH3+])C=O  +52.6 ± 0.6  60.7 ± 0.6
O=C1N=CC(F)C1=O>>O=C1C(F)=CN=C1O  +3.2 ± 0.6  84.7 ± 0.6
CC1=NCC2=C1C2>>CC1=C2CC2C=N1  -18.0 ± 0.5  34.0 ± 0.5
Nc1c[nH]cc1F>>NC1=C(F)C=NC1  +6.7 ± 0.5  44.0 ± 0.5
CC/N=C1\C=CCC1OC>>C/C=N\C1=CCCC1OC  +1.6 ± 0.7  84.2 ± 0.7
O=C=C(C#CF)C1(S)CC1>>[O+]#CC(=C=CF)C1([S-])CC1  +25.8 ± 2.1  31.0 ± 0.7
C/C(C(N)=S)=C(/S)NF>>C/C(C(=S)NF)=C(\N)S  +0.6 ± 0.6  1.8 ± 0.6